Calculated relative energies of isomers, kJ/mol (gas phase, electronic energies; best shapes found; from a machine-learned potential)

CC(=O)CC1=COCCC1  0
C=C(CCC=O)CC(C)=O  23 ± 2
C=COCC(=C)CC(C)=O  95 ± 2
C=COCC(=C)/C=C(\C)O  133 ± 2
C=C([CH-]/[O+]=C\C)CC(C)=O  256 ± 2

C/C(O)=N\NCS  0
CC(O)N/N=C/S  24 ± 2
CC(O)/N=N/CS  38 ± 2
C/C(O)=[NH+]/[N-]CS  78 ± 2
CC(O)/N=[NH+]/C[S-]  140 ± 2

C=CCC(Cl)C=O  0
C=CCO/C=C\Cl  82 ± 2
C=C[CH-]/[O+]=C\CCl  220 ± 9

CC(C)C(=O)C(C)BS  0
C[BH-]1SC1C(=[OH+])C(C)C  63 ± 3
C[BH-]1[SH+]C1C(=O)C(C)C  64 ± 3
C[BH-](C(C)C)C(S)C#[O+]  219 ± 3

C=C1SNC(C=O)C1=O  0
O=C1C(S)=CO[C@H]2N[C@@H]12  30 ± 3
O=C1C(=S)CO[C@H]2N[C@@H]12  73 ± 3
O=C1[C@H]2[C@H]3OC[C@]1(S)N23  97 ± 3
O=C(C(=S)CO)C1C=N1  151 ± 3
O[C@]12C(=S)CO[C@@H]3[C@@H]1N32  154 ± 3
O[C@]12SC1=CO[C@H]1N[C@H]12  187 ± 3
O=C=C(S)COC1C=N1  190 ± 3

CO[C@@]1(C)C[C@H](C)C(=O)S1  0
C[C@H]1C[C@]2(C)OC[C@@]1(O)S2  28 ± 3
C[C@H]1C[C@@](C)(S)OCC1=O  30 ± 3
CC(=S)OCC(=O)C(C)C  53 ± 3
CC(=S)CC(C)C(=O)CO  56 ± 3
C/C(S)=C/C(C)C(=O)CO  78 ± 3
C=C(S)CC(C)C(=O)CO  85 ± 3

BN(C)/C(N=C)=N\NCC=S  0
C=NC1(N/N=C/C=S)[BH2-][NH+]1C  63 ± 3
C=[NH+][BH2-]C(=N/C)/N=N/CC=S  89 ± 3
C=NC1(/N=N/CC=S)[BH2-][NH+]1C  97 ± 3

C=CCC(C=O)NC(C)=O  0
C=CCOC1CN=C(C)O1  62 ± 3
C=CCO/C=C/NC(C)=O  83 ± 3
C=CCO[C@H]1C=N[C@H](C)O1  107 ± 3
C=CCOC/C=N/C(C)=O  121 ± 3

CC(=S)C(N)C(C)C  0
C=C(S)C(N)C(C)C  20 ± 2
CC(C)[C@H]1N[C@]1(C)S  49 ± 2
CC(C)[C@H]1N[C@@]1(C)S  53 ± 2

CC(=O)C1(C)CN1  0
C=N/C=C(\C)OC  58 ± 2
COC1=C(C)NC1  127 ± 2
CO/C(C)=C1\CN1  159 ± 2